Computed reactions and their energies (gas phase, electronic energies; products apart; ±0.6 kcal/mol)

C#CC(N)/C=C(\O)BC

| product | reaction energy (kcal/mol) | kind |
|---|---|---|
| C#C.CBC(=O)/C=C\N | 9 | loss of acetylene |
| C=C1[C@H](C(=O)BC)[C@@H]1N | 8 |  |
| C=C1OC(BC)=CC1N | -28 |  |
| C#CC([NH3+])/[C-]=C(\O)BC | 66 | [1,3] hydrogen shift |
| C=C1NC1/C=C(\O)BC | 2 |  |